Calculated relative energies of isomers, kJ/mol (electronic energies, gas phase; best shapes found; from a machine-learned potential, ±3 kJ/mol)

isomer,energy
O=C/C=C\CC(O)CCO,0
O=CC/C=C/C(O)CCO,7
OCC[C@H](O)/C=C/[C@@H]1CO1,88

isomer,energy
NC(=O)C(O)/C=C/C(F)F,0
NC(=O)[C@H]1O[C@H]1CC(F)F,39
N=C(O)C(O)/C=C/C(F)F,60
N/C(O)=C(O)/C=C/C(F)F,82
N[C@]1(O)O[C@@H]1/C=C/C(F)F,132
N[C@]1(O)[C@H](O)[C@H]1C=C(F)F,170